Calculated start, saddle point and product (gas phase, electronic energies; machine-learned potential, ±0.6 kcal/mol)

N#CC(=O)C1(Br)CS1 → N#CC(=O)/C(Br)=C\S

10
reactant, positions in Å
N 0.164 2.314 -2.327
C 0.029 1.317 -1.757
C -0.173 0.051 -1.032
O -0.667 -0.903 -1.572
C 0.237 0.066 0.414
Br 2.023 0.700 0.664
C -0.280 -1.010 1.280
S -1.073 0.613 1.507
H 0.357 -1.321 2.095
H -0.889 -1.769 0.812

10
transition state, 50.6 kcal/mol above the reactant
N 0.847 -0.010 3.351
C 0.355 0.012 2.304
C -0.350 0.048 1.008
O -1.540 0.287 0.977
C 0.443 -0.203 -0.189
Br 2.296 -0.328 -0.009
C -0.093 -0.248 -1.504
S -1.774 -0.495 -1.996
H -0.572 0.807 -1.700
H 0.644 -0.434 -2.276

10
product, -3.1 kcal/mol relative to the reactant
N 0.925 0.587 3.212
C 0.466 0.421 2.162
C -0.209 0.243 0.865
O -1.391 0.527 0.786
C 0.590 -0.267 -0.245
Br 2.410 -0.644 0.102
C 0.122 -0.487 -1.496
S -1.449 -0.261 -2.156
H -2.024 0.189 -1.031
H 0.819 -0.869 -2.232

Bond lengths, start to saddle to product (Å; atoms in order): C5–S8 1.79, 2.87, 2.79; C7–H9 1.08, 1.17, 2.30; S8–H9 2.48, 1.80, 1.34


NC[C@@]12CC(=O)N[C@@H]1S2 → NC[C@@]12CC(O)=N[C@@H]1S2 ([1,3] hydrogen shift)

17
reactant, positions in Å
N 1.351 -2.267 0.409
C 0.620 -1.177 1.031
C 0.293 -0.012 0.125
C -0.765 -0.171 -0.948
C -1.418 1.204 -1.055
O -2.206 1.574 -1.889
N -0.954 1.965 0.002
C 0.139 1.359 0.659
S 1.686 1.091 -0.306
H 2.226 -1.921 0.035
H 0.829 -2.658 -0.363
H 1.205 -0.807 1.873
H -0.316 -1.575 1.430
H -0.383 -0.467 -1.920
H -1.524 -0.894 -0.639
H -1.074 2.963 -0.037
H 0.282 1.585 1.706

17
transition state, 52.9 kcal/mol above the reactant
N 1.370 -2.284 0.401
C 0.643 -1.205 1.048
C 0.328 -0.016 0.172
C -0.743 -0.161 -0.916
C -1.332 1.215 -0.921
O -2.139 1.856 -1.667
N -0.883 1.996 0.032
C 0.193 1.369 0.720
S 1.729 1.076 -0.245
H 2.242 -1.931 0.025
H 0.843 -2.662 -0.375
H 1.227 -0.862 1.901
H -0.297 -1.610 1.435
H -0.352 -0.431 -1.894
H -1.500 -0.894 -0.629
H -1.673 2.738 -0.738
H 0.339 1.596 1.764

17
product, +12.0 kcal/mol relative to the reactant
N 1.375 -2.326 0.359
C 0.660 -1.261 1.043
C 0.384 -0.026 0.221
C -0.695 -0.053 -0.848
C -1.226 1.350 -0.746
O -2.178 1.733 -1.600
N -0.730 2.109 0.152
C 0.293 1.341 0.807
S 1.817 1.039 -0.155
H 2.249 -1.967 -0.005
H 0.843 -2.666 -0.430
H 1.237 -0.971 1.922
H -0.294 -1.664 1.396
H -0.339 -0.272 -1.852
H -1.481 -0.770 -0.598
H -2.369 2.660 -1.410
H 0.447 1.535 1.858

Bond lengths, start to saddle to product (Å; atoms in order): N7–H16 1.01, 1.33, 2.33; O6–H16 2.58, 1.36, 0.96